Easiest calculated reactions found for CS/C=C\O, by partner (gas phase, no zero-point energy; reactants and products apart; closed-shell steps only; ±0.6 kcal/mol)

N,N-dimethylvinylamine: CS[C@H](C=O)[C@H](C)N(C)C, barrier 18.2 kcal/mol, ΔE -21.2 kcal/mol
formonitrile oxide: CS[C@H]1ON=C[C@H]1O, barrier 19.5 kcal/mol, ΔE -37.7 kcal/mol
methyl azide: CS[C@H]1N=NN(C)[C@H]1O, barrier 22.8 kcal/mol, ΔE -25.4 kcal/mol
vinyl alcohol: CSCC(O)CC=O, barrier 27.3 kcal/mol, ΔE -28.2 kcal/mol
boron trifluoride: CS/C(=C\O)B(F)F.F, barrier 43.8 kcal/mol, ΔE +22.9 kcal/mol
methanol: COC(CO)SC, barrier 62.6 kcal/mol, ΔE -11.3 kcal/mol